Partners for O=CC1CN1: lowest computed barriers found (electronic energies, gas phase; relative to separate molecules; closed-shell steps only)

- pyridine → C1=C[C@@H]2N=C[C@H]1[C@@H]([C@H]1CN1)O2 (barrier 161 ± 3 kJ/mol, reaction energy 65 ± 3 kJ/mol)
- phenol → O=C1C=CC=C[C@@H]1[C@H](O)[C@@H]1CN1 (barrier 91 ± 4 kJ/mol, reaction energy 11 ± 4 kJ/mol)
- boron trifluoride → C=[NH+]C(C=O)[B-](F)(F)F (barrier 159 ± 3 kJ/mol, reaction energy -29 ± 3 kJ/mol)
- phosphaethene → C=[PH]1OC1C1CN1 (barrier 108 ± 2 kJ/mol, reaction energy 36 ± 2 kJ/mol)
- methanethiol → CS[C@@H](O)[C@@H]1CN1 (barrier 153 ± 2 kJ/mol, reaction energy -58 ± 2 kJ/mol)
- cyclopentadiene → O=C([C@@H]1C=CCC1)[C@H]1CN1 (barrier 177 ± 3 kJ/mol, reaction energy -110 ± 3 kJ/mol)
- trimethylphosphine → CP(C)C[C@@H](O)[C@H]1CN1 (barrier 327 ± 3 kJ/mol, reaction energy -52 ± 3 kJ/mol)
- vinyl alcohol → O=CC[C@@H](O)[C@H]1CN1 (barrier 70 ± 2 kJ/mol, reaction energy -98 ± 2 kJ/mol)
- hydrogen bromide → O[C@@H](Br)[C@@H]1CN1 (barrier 93 ± 2 kJ/mol, reaction energy -59 ± 2 kJ/mol)
- 1,3-butadiene → C=C=CC[C@@H](O)[C@@H]1CN1 (barrier 180 ± 3 kJ/mol, reaction energy -3 ± 3 kJ/mol)
- hydrogen sulfide → O[C@@H](S)[C@@H]1CN1 (barrier 123 ± 2 kJ/mol, reaction energy -51 ± 2 kJ/mol)